Easiest reactions found, calculated (gas phase, electronic energies; products apart; closed-shell steps only)

From CO[C@H]1O[C@@H]2CO[C@H]1[C@@H]2C
- C=O.CC1[C@H]2CO[C@@H]1CO2: barrier 3.44 ± 0.02 eV; ΔE 0.77 ± 0.02 eV
- CO[C@@H]1C[C@H](C)[C@@H](C=O)O1: barrier 3.56 ± 0.09 eV; ΔE -0.36 ± 0.02 eV